Computed barriers for different R in [R]CCBr with hydroxyborane (gas phase, no zero-point energy; reactants and products apart; lowest routes found; machine-learned potential, ±0.5 kcal/mol)

R = chloromethyl: BO.ClCCCBr → OBC(CCl)CBr.[H][H]

barrier relative to R = H, reaction energy (kcal/mol)
formyl: -2.0, -1.1
methyl: -0.9, +3.6
hydroxy: -0.6, +0.6
H: 0.0, +3.2
methoxy: +0.9, +3.2
chloromethyl: +4.7, +3.4
(R = H: 43.5 kcal/mol)